Ring closure (ring of 5), calculated (gas phase, electronic energies; closed-shell steps only)

(barrier, reaction energy; eV)
- N=CCC=C=O → [O-]C1=CCC=[NH+]1: 0.20 ± 0.02, 0.15 ± 0.02
- C=C1N=CCNC1=C → C=C1[N-]C2C[NH+]=C1C2: 3.32 ± 0.09, 2.89 ± 0.09
- C#CN(OC)C(=C)C(=C)C → C=C(C)C1=[N+](OC)[C-]=CC1: 1.65 ± 0.03, 0.03 ± 0.03
- C=C=C(CBr)C(=O)C(C)N → C=C1[NH2+]C(C)C([O-])=C1CBr: 0.81 ± 0.03, -0.08 ± 0.03
- C=C=C=NC(=C)C → C=C1[C]N=C(C)C1: 1.95 ± 0.02, 0.86 ± 0.09
- NC1C=CC=CC1=O → [O-]C1=C[C@@H]2C=C[C@H]1[NH2+]2: 2.39 ± 0.03, 2.24 ± 0.02